Computed reactions, easiest found (gas phase, electronic energies; reactants and products apart; closed-shell steps only; from a machine-learned potential)

From C=CC(=C=O)CN=C
* C=NCC1=CCC1=O, activation energy 30.9 ± 0.6 kcal/mol, reaction energy 0.3 ± 0.6 kcal/mol
* C=CC12CN1CC2=O, activation energy 31.8 ± 0.6 kcal/mol, reaction energy 9.7 ± 0.6 kcal/mol
* C#N.C=CC(=C)C=O, activation energy 49.4 ± 0.6 kcal/mol, reaction energy -0.4 ± 0.6 kcal/mol
* C=CC#COCN=C, activation energy 54.1 ± 0.6 kcal/mol, reaction energy 36.7 ± 0.6 kcal/mol
From C/C=C(\C)N(Cl)N(N)O
* C/C=C(\C)N(Cl)N=N.O, activation energy 25.5 ± 0.6 kcal/mol, reaction energy -26.9 ± 0.7 kcal/mol
* C/C=C(\C)N(Cl)N=O.N, activation energy 39.3 ± 0.6 kcal/mol, reaction energy -16.0 ± 0.6 kcal/mol
From CN1[C@@H](N)C(=S)[C@@H]1Cl
* CN1C=C(SCl)C1N, activation energy 31.5 ± 0.6 kcal/mol, reaction energy 11.0 ± 0.6 kcal/mol
* C=NC(N)/C(S)=C\Cl, activation energy 43.6 ± 0.6 kcal/mol, reaction energy -2.1 ± 0.6 kcal/mol
* C/N=C\Cl.NC=C=S, activation energy 44.0 ± 0.6 kcal/mol, reaction energy 23.0 ± 0.6 kcal/mol
From C=N[Si]1(C)CO1.CS[Si]1(C)CS1
* C=N[Si@@]1(C)CCS[Si@](C)(SC)O1, activation energy 23.3 ± 0.9 kcal/mol, reaction energy -109.4 ± 0.8 kcal/mol
From C=C(CN)PC(=O)O
* C=C(P)CN.O=C=O, activation energy 31.0 ± 0.6 kcal/mol, reaction energy -4.1 ± 0.6 kcal/mol
* CC(=P)CN.O=C=O, activation energy 41.8 ± 0.6 kcal/mol, reaction energy -7.6 ± 0.6 kcal/mol
* C=C(CN)P=C(O)O, activation energy 55.9 ± 0.6 kcal/mol, reaction energy 11.7 ± 0.6 kcal/mol
* C=C(CN)P=C=O.O, activation energy 63.1 ± 0.6 kcal/mol, reaction energy 21.3 ± 0.6 kcal/mol
* C=CPC(=O)O.C=N, activation energy 105.4 ± 0.6 kcal/mol, reaction energy 26.4 ± 0.6 kcal/mol
From C=C/C(N)=C(\CC)CSC
* C/C=C(/N)C1(CSC)CC1, activation energy 64.4 ± 2.1 kcal/mol, reaction energy 8.6 ± 0.7 kcal/mol
* C/C=C(/CSC)C1(N)CC1, activation energy 66.3 ± 2.1 kcal/mol, reaction energy 12.7 ± 0.7 kcal/mol
* CC[C@@]1(CSC)C(=N)[C@@H]1C, activation energy 69.1 ± 2.1 kcal/mol, reaction energy 19.5 ± 0.7 kcal/mol
* C=CC(=N)C(CC)CSC, activation energy 69.5 ± 0.7 kcal/mol, reaction energy 1.4 ± 0.7 kcal/mol
From CC1OC=NO1.Cc1coc(Cl)n1
* C=C1N=C(Cl)O[C@@H]1[C@@H]1NO[C@@H](C)O1, activation energy 42.7 ± 0.9 kcal/mol, reaction energy 0.3 ± 0.9 kcal/mol
* C=C1N=C(Cl)O[C@@H]1N1CO[C@H](C)O1, activation energy 49.0 ± 0.9 kcal/mol, reaction energy 3.7 ± 0.9 kcal/mol
* CC1=N[C@@](Cl)(C[C@H]2OC=NO2)OC1, activation energy 62.2 ± 0.9 kcal/mol, reaction energy -10.6 ± 0.9 kcal/mol
From O=C1CN1C(F)=C=S
* O=C1CC(=S)C(F)=N1, activation energy 14.3 ± 2.1 kcal/mol, reaction energy -66.4 ± 0.6 kcal/mol
From CCOC(=O)C[SiH](C)C
* C=C.C[SiH](C)CC(=O)O, activation energy 53.6 ± 0.6 kcal/mol, reaction energy 18.0 ± 0.6 kcal/mol
* CCO/C(O)=C/[SiH](C)C, activation energy 67.5 ± 0.6 kcal/mol, reaction energy 22.6 ± 0.6 kcal/mol
* CCO.C[SiH](C)C=C=O, activation energy 73.3 ± 0.6 kcal/mol, reaction energy 33.2 ± 0.6 kcal/mol
* CC=O.C[SiH](C)C[C]O, activation energy 103.9 ± 0.6 kcal/mol, reaction energy 82.4 ± 0.6 kcal/mol
From C=C1CNC1(C)C=O
* C#CCN/C(C)=C/O, activation energy 62.4 ± 0.6 kcal/mol, reaction energy 20.4 ± 0.6 kcal/mol
* C=C1C=[NH+]C1(C)C[O-], activation energy 63.4 ± 0.6 kcal/mol, reaction energy 62.3 ± 0.6 kcal/mol
From C=C(O)[C@@H](C)[C@@H](C=S)CC
* CC[C@@H]1[C@H](S)CC(=O)[C@H]1C, activation energy 23.9 ± 0.7 kcal/mol, reaction energy -29.4 ± 0.7 kcal/mol
* C=C1O[C@@H](S)[C@@H](CC)[C@@H]1C, activation energy 30.8 ± 0.7 kcal/mol, reaction energy -13.2 ± 0.7 kcal/mol
* CC[C@@H]1CSCC(=O)[C@H]1C, activation energy 32.4 ± 0.7 kcal/mol, reaction energy -29.5 ± 0.7 kcal/mol
* CCC(=C/S)/C(C)=C(\C)O, activation energy 49.2 ± 0.7 kcal/mol, reaction energy -6.8 ± 0.7 kcal/mol
* C/C=C(\C)O.C/C=C/C=S, activation energy 51.7 ± 0.7 kcal/mol, reaction energy 15.0 ± 0.7 kcal/mol
* CC[C@H](C=S)[C@H](C)C(C)=O, activation energy 57.5 ± 0.7 kcal/mol, reaction energy -13.2 ± 0.7 kcal/mol
* C=C(O)C(C)/C(=C\S)CC, activation energy 60.5 ± 0.7 kcal/mol, reaction energy -2.4 ± 0.7 kcal/mol
From C/C=C1/[C@H]2C[C@@H]12.C=C(O)COC
* CC[C@]1(CC(=O)COC)[C@@H]2C[C@@H]21, activation energy 32.5 ± 0.5 kcal/mol, reaction energy -37.8 ± 0.5 kcal/mol
* CC[C@@]1(C/C(O)=C/OC)[C@@H]2C[C@@H]21, activation energy 38.1 ± 0.5 kcal/mol, reaction energy -31.1 ± 0.5 kcal/mol